[R]NC(=O)Nc1ccncc1: calculated barriers for 5 substituents R (electronic energies, gas phase; products apart; closed-shell steps only; lowest routes found; from a machine-learned potential, ±0.9 kcal/mol)

R = carboxy: O=C(O)NC(=O)Nc1ccncc1 → Nc1ccncc1.O=C=NC(=O)O

| R | barrier (kcal/mol) | reaction energy (kcal/mol) |
|---|---|---|
| trifluoromethyl | 48.1 | 19.5 |
| methyl | 51.9 | 20.4 |
| H | 53.1 | 18.9 |
| 2-oxopropyl | 55.3 | 22.3 |
| carboxy | 60.6 | 31.3 |